Isomers by computed energy, kcal/mol (gas phase, no zero-point energy; best shapes found)

C1NOC2=NSNC12  0
N=C1CNO/C1=N/S  1 ± 2
N#CCNO/C=N/S  2 ± 2
N=C1CNO/C1=[NH+]/[S-]  4 ± 2
N=C1CNOC1N=S  21 ± 2
N=C1C=[NH+]OC1N[S-]  31 ± 2

---

C=C/C=C/C(C)O  0
C/C=C/C=C/CO  1 ± 1
C=C[C@@H]1C[C@H](O)C1  8 ± 1
C[C@H](O)[C@@H]1C=CC1  11 ± 1
C/C=C\[C@H]1C[C@H]1O  12 ± 1

---

C=C=C(C)N(CC=O)C(C)=O  0
C=C=C(C)OC1CN=C(C)O1  4 ± 1
C=C=NCC(O)OC(C)=C=C  38 ± 1
C=C=C(C)OC1=[O+][C-](C)NC1  74 ± 2

---

CC1ONSNC1=O  0
CC1ONSN=C1O  3 ± 2
CC(ON)[N+]([S-])=C=O  26 ± 2
CC(ON)C(=O)N=S  29 ± 2
C[C@H]1ON[C@]1(O)N=S  41 ± 2

---

C=CC(=C=O)C=N  0
N=CC1=CCC1=O  3 ± 1
C=CC(=C=N)C=O  4 ± 1
C=CC1=CNC1=O  7 ± 1

---

N#CCCC(=O)CO  0
N#CCC(O)/C=C\O  9 ± 1
N#CCC(O)/C=C/O  12 ± 1
N#C/C=C/C(O)CO  14 ± 1
N#CC[C@H]1O[C@H]1CO  28 ± 1
C=C=NC(C=O)CO  38 ± 1